Computed activation energies (gas phase, no zero-point energy; relative to separate molecules; from a machine-learned potential)

C/C=C\CCO.N/C=N/OCO

| product | barrier (kcal/mol) | kind |
|---|---|---|
| CCC(CCO)N(C=N)OCO | 45.1 ± 0.8 | addition |
| CCC(CCO)N/C=N/OCO | 67.2 ± 0.9 | addition |

C#C/C(=C\[SiH2]C)OCC

| product | barrier (kcal/mol) | kind |
|---|---|---|
| C=C=C(/C=[SiH]/C)OCC | 36.1 ± 0.6 | [1,5] hydrogen shift |
| C#CC(=O)C[SiH2]C.C=C | 49.5 ± 0.6 | loss of ethylene |
| C=C=C=C[SiH2]C.CC=O | 54.3 ± 0.7 | loss of acetaldehyde |
| C=C=C(OCC)C1C[SiH2]1 | 62.2 ± 2.1 |  |
| CCOC1=C=C[SiH](C)C1 | 67.6 ± 0.7 |  |

BrSC1C=C1.CN(C)NC#N

| product | barrier (kcal/mol) | kind |
|---|---|---|
| CN(C)N=C=N[C@H]1C[C@H]1SBr | 26.1 ± 0.8 | addition |
| CN(C)N/C(=N/C1C=C1)SBr | 30.1 ± 0.8 |  |
| CN(C)N/C=N/C1C=C1SBr | 34.8 ± 0.8 | addition |
| BrSC1C=C1.CN(C)N=C=N | 54.9 ± 0.9 | hydrogen shift, carried by another molecule |